Easiest reactions found, calculated (gas phase, electronic energies; products apart, ions in contact; closed-shell steps only; ±0.03 eV)

C[N+](C)=CCF
→ C[N+]1(C)CC1F: barrier 3.14 eV, ΔE = +0.61 eV
→ C=C=[N+](C)C.F: barrier 3.16 eV, ΔE = +0.74 eV  (loss of hydrogen fluoride)
→ C=[N+](C)CCF: barrier 3.61 eV, ΔE = -0.03 eV  ([1,3] hydrogen shift)

C/C=C/C1(C)CN(C)C1=O
→ C=[N+](C)/C([O-])=C(C)\C=C\C: barrier 2.38 eV, ΔE = +1.69 eV  (ring opening)
→ C=C(C)/C=C/C.CN=C=O: barrier 2.51 eV, ΔE = +0.49 eV  (retro-[2+2] cycloaddition)
→ C=NCC(C)(C=O)/C=C/C: barrier 3.44 eV, ΔE = +0.77 eV